Loss of chloromethane, calculated (gas phase, no zero-point energy; products apart; closed-shell steps only; ±0.4 kcal/mol)

(barrier, reaction energy; kcal/mol)
C/C(O)=C\Cl | C#CO.CCl | 131.2 | 49.6
O/C(=C/[SiH3])CCl | CCl.O=C=C[SiH3] | 93.4 | 9.5
C=C(O)CCl | C=C=O.CCl | 95.7 | 16.0
CO[C@]1(Cl)N[C@@H]1C | CC1NC1=O.CCl | 81.1 | 9.6